Computed reactions, easiest found (gas phase, electronic energies; relative to separate molecules; closed-shell steps only; from a machine-learned potential, ±4 kJ/mol)

Start: C=C/C=C/OC.CS(=O)(=O)CC=N
* C=S(=O)(CC=N)OC(C)/C=C/OC, Ea = 266 kJ/mol; ΔE 143 kJ/mol  (addition)


Start: C=C/C=C/OC.N=CCB(O)O
* C=C=C[C@H](OC)[C@@H](N)CB(O)O, Ea = 237 kJ/mol; ΔE 11 kJ/mol  (addition)


Start: C=C/C=C\OC.COC(=O)C(C)=N
* C=CC(COC)NC(=C)C(=O)OC, Ea = 190 kJ/mol; ΔE -46 kJ/mol  (addition)


Start: C=C/C=C/OC.CC(=N)CCl
* CO[C@H]1C=CCN[C@@]1(C)CCl, Ea = 125 kJ/mol; ΔE -114 kJ/mol  ([4+2] cycloaddition)